Calculated reaction energies (electronic energies, gas phase; relative to separate molecules; ±0.9 kcal/mol)

{
  "reactant": "C/C(O)=N/C=O.C=CCC1CS1",
  "reactions_kcal_mol": [
    {
      "product": "C[C@]1(O)C[C@@H](C[C@H]2CS2)OC=N1",
      "reaction_energy": -15.7,
      "type": "[4+2] cycloaddition"
    },
    {
      "product": "C[C@](O)(CCC[C@H]1CS1)N=C=O",
      "reaction_energy": -24.4,
      "type": "addition"
    }
  ]
}